Lowest calculated barriers found (electronic energies, gas phase; reactants and products apart; ±2 kJ/mol)

# CN1COC1(N)F

| product | barrier (kJ/mol) | reaction energy (kJ/mol) |
|---|---|---|
| CN1COC1=N.F | 121 | +41 |
| C=NC.NC(=O)F | 150 | -45 |
| C/N=C(/N)F.C=O | 165 | +33 |
| CNCOC(=N)F | 232 | -19 |

# CP1CC2NN21.O=C(F)SCP

| product | barrier (kJ/mol) | reaction energy (kJ/mol) |
|---|---|---|
| CP1C[C@H]2N1N2[C@@](O)(F)SCP | 163 | -17 |